Retro-[4+2] cycloaddition, calculated barrier (gas phase, no zero-point energy; closed-shell steps only; machine-learned potential)

(barrier; kcal/mol)
CC1=C(C)OC=CO1 → C#C.CC(=O)C(C)=O: 68.3 ± 0.3
CCC1=CCOC(=N)N1 → C=CC(=N)CC.N=C=O: 36.2 ± 0.7
CSC1=C(Br)SCC(S)S1 → C=CS.CSC(=S)C(=S)Br: 47.5 ± 0.7
CC1=C(N)C(C)(ON)CCC1 → C=C.C=C(C)/C(N)=C(\C)ON: 74.4 ± 0.8
CC1CSC(S)=NO1 → C=CC.O=NC(=S)S: 56.9 ± 0.6
CC1OC=C=CN1N → C#C/C=N/N.CC=O: 22.1 ± 0.6